Calculated barriers for different R in [R]CN=C=O with methyl vinyl ether (addition) (gas phase, electronic energies; relative to separate molecules; lowest routes found; ±3 kJ/mol)

R = trifluoromethyl: C=COC.O=C=NCC(F)(F)F → COC(C)C(=O)/N=C/C(F)(F)F

R,barrier / kJ/mol,reaction energy / kJ/mol
cyano,169,-37
ethynyl,170,-48
dimethylamino,178,-108
trifluoromethoxy,178,-63
trifluoromethyl,182,-19
H,183,-28
fluoromethyl,185,-33
allyl,197,-41